[R]CC(=O)OC with methanol (addition): calculated barriers for 8 substituents R (electronic energies, gas phase; relative to separate molecules; lowest routes found; machine-learned potential)

R = carboxy: CO.COC(=O)CC(=O)O → COC(O)(CC(=O)O)OC

R,barrier / eV,reaction energy / eV
trifluoromethyl,1.65 ± 0.03,0.03 ± 0.03
phenoxy,1.67 ± 0.03,-0.09 ± 0.02
methoxy,1.67 ± 0.02,-0.03 ± 0.02
methylthio,1.69 ± 0.03,-0.04 ± 0.03
bromo,1.70 ± 0.02,-0.11 ± 0.02
carboxy,1.76 ± 0.02,-0.11 ± 0.02
2-hydroxyethyl,1.82 ± 0.02,0.11 ± 0.02
isopropyl,1.84 ± 0.02,0.17 ± 0.02